Isomers, calculated energies in kJ/mol (electronic energies, gas phase; best shapes found; from a machine-learned potential)

| isomer | energy |
|---|---|
| CS(=O)(=O)/C=C/N | 0 |
| CS(=O)(=O)CC=N | 7 ± 2 |
| CS(=O)(O)=CC=N | 171 ± 2 |
| C=S(=O)(O)/C=C/N | 200 ± 2 |
| CS(=O)(O)=C=CN | 215 ± 2 |

| isomer | energy |
|---|---|
| CC/C(=C\C(=O)F)SN | 0 |
| C=CC(CC(=O)F)SN | 33 ± 3 |
| C[C@@H]1[C@H](SN)[C@@H]1C(=O)F | 56 ± 3 |
| C[C@H]1OC(F)=C[C@H]1SN | 84 ± 3 |

| isomer | energy |
|---|---|
| N=CCC(F)F | 0 |
| N/C=C/C(F)F | 1 ± 2 |
| NC(F)/C=C/F | 25 ± 2 |
| [NH3+]/C=[C-]/C(F)F | 274 ± 2 |

| isomer | energy |
|---|---|
| CC(=O)N/C=C\N | 0 |
| C/C(O)=N\C=C/N | 42 ± 2 |
| CC1(O)NC=CN1 | 53 ± 2 |
| C/C(O)=N/CC=N | 56 ± 2 |
| C=C(O)N/C=C\N | 113 ± 2 |

| isomer | energy |
|---|---|
| C[C@H]1SCC[C@H]1N | 0 |
| CCSC(C)C=N | 57 ± 2 |
| CCSCCC=N | 66 ± 2 |
| C=C[C@@H](N)[C@@H](C)S | 78 ± 2 |
| C=CC(N)CCS | 86 ± 2 |

| isomer | energy |
|---|---|
| O=CC1=C(SC=S)CC(F)O1 | 0 |
| O=C[C@]1(C=S)O[C@H](F)CC1=S | 24 ± 3 |
| FC1CC(=S)/C(=C\OC=S)O1 | 36 ± 3 |
| F[C@H]1CC2=[S+][C@H]([S-])OC=C2O1 | 96 ± 3 |
| O=[C-]C1=C([S+]2CS2)CC(F)O1 | 181 ± 4 |

| isomer | energy |
|---|---|
| COC1C=CCC(=O)N1 | 0 |
| COC1C=CCC(O)=N1 | 38 ± 3 |
| C=CCC(N=C=O)OC | 57 ± 3 |
| C/C=C\C(N=C=O)OC | 61 ± 3 |
| COC1C=CC=C(O)N1 | 66 ± 3 |

| isomer | energy |
|---|---|
| C1C[C@H]2OCS[C@@H](C1)O2 | 0 |
| C=COC1CCOCS1 | 87 ± 3 |
| O=CCCOCCC=S | 101 ± 3 |
| C=COCCCOC=S | 106 ± 3 |
| C=COC(C=C)SCO | 145 ± 3 |
| C=CO/C=C/COCS | 176 ± 3 |
| C=COC([S-])CC[O+]=C | 390 ± 9 |

| isomer | energy |
|---|---|
| CC(C)C(C)(Cl)BN | 0 |
| BNC[C@H](C)[C@@H](C)Cl | 69 ± 2 |
| C[C@H]1C[NH2+][BH2-][C@]1(C)Cl | 111 ± 2 |
| C=[NH+][BH2-]C(C)(Cl)CC | 166 ± 2 |

| isomer | energy |
|---|---|
| CCC#CC(F)(F)Cl | 0 |
| CCC(Cl)=C=C(F)F | 23 ± 2 |
| CC(Cl)C=C=C(F)F | 23 ± 2 |
| CCC(F)(Cl)C#CF | 87 ± 2 |